Isomers by computed energy, kcal/mol (gas phase, no zero-point energy; best shapes found; from a machine-learned potential)

isomer,energy
C[C@@]12C[C@@H](C=N1)CC2=O,0.0
C=C1CN=C(C)C(=O)C1,6.8 ± 0.6
CC1N=CC=CCC1=O,9.8 ± 0.6
CC1N=CCC=CC1=O,11.0 ± 0.6
CC1=N[C@@H]2C[C@@H]2CC1=O,13.4 ± 0.6
C=C1N[C@@H]2C[C@@H]2CC1=O,19.9 ± 0.6
C=CC/C=N\C(C)=C=O,40.2 ± 0.6
CC1=[N+]=CCCC=C1[O-],50.5 ± 2.1
CC1=C2CC(C=N1)CO2,61.9 ± 0.7
C=C(O)/C(C)=N\C1C=C1,71.7 ± 0.6

isomer,energy
C[C@@H]1O[C@@](F)(CN)P[C@H]1CN,0.0
CC(=O)[C@@H](CN)[C@@](F)(P)CN,7.4 ± 0.8
C/C(=C\CN)OC(F)(P)CN,25.0 ± 0.8

isomer,energy
CC(Cl)=C1CC=CC1,0.0
CC#CC/C=C\CCl,33.4 ± 0.6
C/C=C1\CC1/C=C\Cl,36.9 ± 0.6
C/C=C1\CC1/C=C/Cl,37.8 ± 0.6
C=C=C1CC1CCCl,48.2 ± 0.6
CC1=CC1/C=C\CCl,49.8 ± 0.6

isomer,energy
C=NC[C@@H](C(=O)Br)[C@H](N)CC,0.0
C=NC/C(=C(\O)Br)C(N)CC,13.3 ± 0.8
C=NC[C@@]1([C@H](O)Br)N[C@H]1CC,22.2 ± 0.8